Substituent effects on [R]C(C=C)OC=N, calculated (electronic energies, gas phase; closed-shell steps only; lowest routes found; machine-learned potential, ±0.6 kcal/mol)

R = methoxycarbonyl: C=CC(OC=N)C(=O)OC → COC(=O)[C@H]1OC=N[C@H]1C

barrier, kcal/mol
C=CC(NC(C)=O)OC=N → CC(=O)N[C@H]1OC=N[C@H]1C: 55
C=CC(CCO)OC=N → C[C@H]1N=CO[C@H]1CCO: 56
C=CC(CC)OC=N → CC[C@H]1OC=N[C@H]1C: 57
C=CC([SiH3])OC=N → C[C@H]1N=CO[C@H]1[SiH3]: 57
C=CC(OC=N)C(F)F → C[C@H]1N=CO[C@H]1C(F)F: 59
C=CC(OC=N)c1ccc(F)cc1 → C[C@H]1N=CO[C@H]1c1ccc(F)cc1: 59
C=CC(OC=N)N(C)C → C[C@H]1N=CO[C@H]1N(C)C: 59
C=CC(OC)OC=N → CO[C@H]1OC=N[C@H]1C: 59
C=CC(OC=N)C(=O)OC → COC(=O)[C@H]1OC=N[C@H]1C: 59
C=CC(F)OC=N → C[C@H]1N=CO[C@H]1F: 61
C=CC(Br)OC=N → C[C@H]1N=CO[C@H]1Br: 61